Computed reactions, easiest found (gas phase, no zero-point energy; reactants and products apart; closed-shell steps only)

Start: CNC(=O)CF.OCCC(S)Br
1. CN[C@](O)(CF)S[C@@H](Br)CCO; energy change 25 ± 4 kJ/mol, Ea = 121 ± 4 kJ/mol
2. CN[C@](O)(CF)OCC[C@@H](S)Br; energy change 26 ± 4 kJ/mol, Ea = 150 ± 4 kJ/mol
3. CN[C@](O)(CF)[C@](S)(Br)CCO; energy change 32 ± 4 kJ/mol, Ea = 286 ± 4 kJ/mol

---

Start: [BH3-]/[NH+]=C/CC#N
1. BNCCC#N; energy change -142 ± 2 kJ/mol, Ea = 115 ± 2 kJ/mol
2. BNC=C.[C-]#[NH+]; energy change 34 ± 2 kJ/mol, Ea = 179 ± 2 kJ/mol
3. BN=CCC#N.[H][H]; energy change 37 ± 2 kJ/mol, Ea = 196 ± 2 kJ/mol
4. C=C=N.[BH3-][N+]#C; energy change 195 ± 2 kJ/mol, Ea = 276 ± 2 kJ/mol

---

Start: CC1=C(CN=S)C(C)C1=O
1. CC1=C([O-])C(C)/C1=C/[NH+]=S; energy change -71 ± 9 kJ/mol, Ea = 185 ± 9 kJ/mol
2. CC1=C(/C=N/S)C(C)C1=O; energy change -89 ± 9 kJ/mol, Ea = 198 ± 9 kJ/mol
3. CC1=C(/C=N\S)C(C)C1=O; energy change -81 ± 9 kJ/mol, Ea = 204 ± 9 kJ/mol

---

Start: C=C/C=C1/CCN1
1. C/C=C\C1=NCC1; energy change -11 ± 2 kJ/mol, Ea = 118 ± 2 kJ/mol
2. C/C=C\[C@]12C[C@H]1N2; energy change 124 ± 2 kJ/mol, Ea = 363 ± 2 kJ/mol
3. C/C=C/C1=CCN1; energy change 18 ± 2 kJ/mol, Ea = 379 ± 2 kJ/mol

---

Start: C=C(N)CN(C)CC
1. C=C(C)N.C=NCC; energy change 63 ± 2 kJ/mol, Ea = 252 ± 2 kJ/mol
2. CCN(C)CC(C)=N; energy change -10 ± 2 kJ/mol, Ea = 271 ± 2 kJ/mol
3. C=C.C=C(N)CNC; energy change 96 ± 2 kJ/mol, Ea = 287 ± 2 kJ/mol
4. CN1CCC(C)(N)C1; energy change -52 ± 2 kJ/mol, Ea = 362 ± 2 kJ/mol

---

Start: O=S(=O)(Cl)CS
1. C=S.O=S(O)Cl; energy change 96 ± 2 kJ/mol, Ea = 163 ± 2 kJ/mol
2. O=S=O.[CH2-][SH+]Cl; energy change 148 ± 2 kJ/mol, Ea = 170 ± 2 kJ/mol
3. Cl.O=S(=O)=CS; energy change 156 ± 2 kJ/mol, Ea = 237 ± 2 kJ/mol
4. O=S(=O)(S)CCl; energy change 23 ± 2 kJ/mol, Ea = 252 ± 2 kJ/mol
5. O=S(O)(Cl)=CS; energy change 176 ± 2 kJ/mol, Ea = 271 ± 2 kJ/mol
6. O=S1(O)(Cl)CS1; energy change 201 ± 2 kJ/mol, Ea = 274 ± 2 kJ/mol

---

Start: ClC1=C2CC2N1Cl
1. ClC#CC/C=N\Cl; energy change -211 ± 2 kJ/mol, Ea = 80 ± 2 kJ/mol

---

Start: CONC(N)Br.N#CCSC=O
1. CON([C@H](N)Br)[C@H](O)SCC#N; energy change -18 ± 4 kJ/mol, Ea = 170 ± 4 kJ/mol
2. CONC(N)Br.N=C=CSC=O; energy change 97 ± 4 kJ/mol, Ea = 181 ± 4 kJ/mol